Computed reactions and their energies (gas phase, electronic energies; reactants and products apart; closed-shell steps only; machine-learned potential)

C/C=C(/N)NC.O=C(O)c1conn1

| product | reaction energy (kJ/mol) |
|---|---|
| C/C=C(/N)N(C)C(O)(O)c1conn1 | 3 ± 4 |
| CN[C@@H](N)[C@@H](C)OC(=O)c1conn1 | -51 ± 4 |

* * *

CCC1=C(SC)SC(CC)C1

| product | reaction energy (kJ/mol) |
|---|---|
| CCC/C=C(/CC)C(=S)SC | 41 ± 3 |
| C/C=C\C/C(CC)=C(\S)SC | 92 ± 3 |

* * *

CC#CC1(C)CC=CCC1

| product | reaction energy (kJ/mol) |
|---|---|
| C=C(C)C#CC.C=CC=C | 171 ± 2 |
| C=CCC/C=C(\C)C#CC | 85 ± 2 |

* * *

C=CC(CCF)/C(O)=N\O

| product | reaction energy (kJ/mol) |
|---|---|
| C[C@@H]1[C@@H](CCF)[C@]1(O)N=O | 84 ± 3 |
| C[C@@H]1ON=C(O)[C@H]1CCF | -55 ± 3 |
| C/C=C/CCF.O=C=NO | 90 ± 3 |